Loss of formaldehyde: 6 computed examples (gas phase, electronic energies; products apart; closed-shell steps only)

(barrier, reaction energy; kcal/mol)
- C=C(OC)C(CO)CNC → C=O.CNC/C=C(/C)OC: 41.7 ± 0.7, +23.7 ± 0.7
- CO[C@@H]1N=N[C@H]1CO → C=O.COC1C=NN1: 47.6 ± 0.6, +24.7 ± 0.6
- OCPCCCF → C=O.FCCCP: 54.8 ± 0.5, +20.3 ± 0.5
- C=C(C)OC(=O)COC → C=C(C)OC(=C)O.C=O: 71.5 ± 0.4, +30.5 ± 0.4
- C1CSCO1 → C1CS1.C=O: 73.2 ± 0.4, +26.3 ± 0.4
- CO[C@@H](C)[C@H](C)CCl → C=O.CCC(C)CCl: 91.5 ± 2.1, +11.6 ± 0.6